Loss of water: 24 computed examples (electronic energies, gas phase; closed-shell steps only)

(barrier; kcal/mol)
CC(O)([OH2+])Cc1ccc(F)cc1>>CC(=[OH+])Cc1ccc(F)cc1.O  21.4 ± 0.8
CC#CC(O)(CC)C(C)C>>C=C=C=C(CC)C(C)C.O  71.3 ± 0.4
CC(S)CC(C)(O)O>>CC(=O)CC(C)S.O  43.5 ± 0.6
CC(S)CC(C)(O)O>>C/C(O)=C/C(C)S.O  69.4 ± 0.6
O=C1[C@@H](Cl)C[C@](O)(S)[C@@]12CN2>>O.O=C1[C@@H](Cl)CC(=S)[C@@]12CN2  42.2 ± 0.8
CC(O)/C=C/CO>>C=C/C=C/CO.O  71.2 ± 0.3
CC(O)([OH2+])CC1CC1>>CC(=[OH+])CC1CC1.O  22.2 ± 0.3
CC1=C(S)C(C)(O)C1=O>>C=C1C(=O)C(C)=C1S.O  73.2 ± 0.6
OC1(Cl)CCC=C1[SiH3]>>O.[SiH3]C1=C(Cl)CC=C1  68.4 ± 0.6
O/C=C\C(O)=S>>O.O=CC=C=S  36.9 ± 0.4
CC=C=C(C)C(N)O>>CC=C=C(C)C=N.O  51.6 ± 0.6
C[C@@H]1C[C@H](CO)SS[C@H]1C>>C=C1C[C@@H](C)[C@H](C)SS1.O  73.0 ± 0.7
C/C=C/C(O)/C=C/N>>C/C=C/C=C\C=N.O  64.9 ± 0.6
CCC1C=NC(C(C)(O)O)=N1>>CCC1C=NC(C(C)=O)=N1.O  45.2 ± 0.8
CC(O)/C=C/CO>>CC=C=CCO.O  76.8 ± 0.3
O[C@@H]1CO[C@H]1CCl>>ClCC1=CCO1.O  80.0 ± 0.5
C[C@@H]1[C@H](Cl)C(C)(C)[C@]1(N)O>>C[C@H]1C(=N)C(C)(C)[C@H]1Cl.O  57.7 ± 0.7
N[C@@]1(CO)C=C[C@@H]1CCl>>N=C1CC=CC1CCl.O  73.8 ± 0.6
CN(O)C(C)(Cl)CN>>C=NC(C)(Cl)CN.O  59.1 ± 0.6
C=C(O)C(C)(Br)C#N>>C#CC(C)(Br)C#N.O  82.6 ± 0.6
CCC1=C(C)CCC1O>>CCC1=CCC=C1C.O  64.1 ± 0.4
CC/C(=C\N=O)C(C)(O)F>>C=C(F)/C(=C/N=O)CC.O  77.0 ± 0.7
CNNCO>>C=NNC.O  60.0 ± 0.3
O=C(O)C/C=C\Br>>O.O=C=C/C=C\Br  74.2 ± 0.5